Easiest reactions found, calculated (gas phase, no zero-point energy; reactants and products apart; closed-shell steps only; from a machine-learned potential)

Reactions of CC(=N)C#CBr.CC(C)(Cl)CCl
- CC(N)=C=C(Br)CC(C)(Cl)CCl: ΔE = -28.3 ± 0.8 kcal/mol; barrier 59.9 ± 0.8 kcal/mol
- CC(=N)/C(Cl)=C(\Br)C(C)(C)CCl: ΔE = -33.0 ± 0.8 kcal/mol; barrier 72.8 ± 2.2 kcal/mol

* * *

Reactions of CCC1=CNC1O
- CC/C(C=N)=C\O: ΔE = -20.6 ± 0.5 kcal/mol; barrier 20.9 ± 0.5 kcal/mol
- CC/C(C=O)=C/N: ΔE = -31.1 ± 0.5 kcal/mol; barrier 40.4 ± 0.5 kcal/mol
- CCC(C=N)C=O: ΔE = -20.5 ± 0.5 kcal/mol; barrier 54.5 ± 0.5 kcal/mol
- CCC1=CN=C1.O: ΔE = 43.5 ± 0.5 kcal/mol; barrier 72.4 ± 0.5 kcal/mol
- CCC1CN=C1O: ΔE = -17.1 ± 0.5 kcal/mol; barrier 74.5 ± 0.5 kcal/mol

* * *

Reactions of C=C=C1CN=C(S)N1
- C=C=C1CNC(=S)N1: ΔE = -14.4 ± 0.6 kcal/mol; barrier 29.1 ± 0.6 kcal/mol
- C=C=C(N)CN=C=S: ΔE = 0.2 ± 0.6 kcal/mol; barrier 42.9 ± 0.6 kcal/mol
- C=CC(=N)CN=C=S: ΔE = -15.7 ± 0.6 kcal/mol; barrier 66.1 ± 0.6 kcal/mol
- C=C=C1CN=C([SH2+])[N-]1: ΔE = 63.8 ± 0.6 kcal/mol; barrier 69.2 ± 0.6 kcal/mol

* * *

Reactions of CSC=C=NC(C)N
- CC=N.CSCC#N: ΔE = -5.2 ± 0.6 kcal/mol; barrier 22.9 ± 0.6 kcal/mol
- C=CN.CSCC#N: ΔE = -2.2 ± 0.6 kcal/mol; barrier 28.7 ± 0.6 kcal/mol
- CS[C@H](C#N)[C@@H](C)N: ΔE = -25.3 ± 0.6 kcal/mol; barrier 36.2 ± 0.6 kcal/mol
- CC=N.CSC=C=N: ΔE = 19.3 ± 0.6 kcal/mol; barrier 37.5 ± 0.6 kcal/mol

* * *

Reactions of C=COC(C)(F)C(=C)F
- C/C(F)=C(\F)CCC=O: ΔE = -10.5 ± 0.6 kcal/mol; barrier 35.2 ± 0.7 kcal/mol
- C/C(F)=C(/F)CCC=O: ΔE = -10.2 ± 0.6 kcal/mol; barrier 40.4 ± 0.7 kcal/mol
- C/C(F)=C(/C)F.C=C=O: ΔE = 9.8 ± 0.6 kcal/mol; barrier 56.6 ± 0.6 kcal/mol
- C=C(F)C(=C)F.CC=O: ΔE = 11.0 ± 0.6 kcal/mol; barrier 57.1 ± 0.6 kcal/mol
- C/C(F)=C(\C)F.C=C=O: ΔE = 11.2 ± 0.6 kcal/mol; barrier 57.9 ± 0.6 kcal/mol
- C=C(F)C(=C)F.C=CO: ΔE = 20.3 ± 0.6 kcal/mol; barrier 71.1 ± 0.6 kcal/mol
- C#CC(C)(F)OC=C.F: ΔE = 31.0 ± 0.6 kcal/mol; barrier 80.3 ± 0.6 kcal/mol

* * *

Reactions of CP(C)C=C=CCCCl
- C#CCCCCl.C=PC: ΔE = 33.2 ± 0.6 kcal/mol; barrier 48.5 ± 0.6 kcal/mol
- C=CC=C=CP(C)C.Cl: ΔE = 15.2 ± 0.6 kcal/mol; barrier 60.2 ± 0.6 kcal/mol
- C#CCP(C)C.C=CCl: ΔE = 28.0 ± 0.6 kcal/mol; barrier 60.4 ± 0.6 kcal/mol
- C.C/P=C/C#CCCCl: ΔE = 23.4 ± 0.6 kcal/mol; barrier 81.3 ± 0.6 kcal/mol
- CP1(CCCCCl)=C=C1: ΔE = 40.3 ± 0.6 kcal/mol; barrier 99.7 ± 0.6 kcal/mol

* * *

Reactions of FC#COCP.NN[C@H]1C[C@H]1N
- NC1CC1[NH+](N)/C(F)=[C-]\OCP: ΔE = -4.8 ± 0.8 kcal/mol; barrier 13.4 ± 0.8 kcal/mol

* * *

Reactions of C=C=C=C(CC)C(C)(C)CO
- C=CC1=C(CC)C(C)(C)CO1: ΔE = -35.2 ± 0.5 kcal/mol; barrier 55.2 ± 0.5 kcal/mol
- C=C(C)CO.C=CC#CCC: ΔE = 17.0 ± 0.4 kcal/mol; barrier 63.2 ± 0.4 kcal/mol
- C=C=CC1(CC)OCC1(C)C: ΔE = 1.1 ± 0.5 kcal/mol; barrier 65.5 ± 0.5 kcal/mol
- C=C=C1OCC(C)(C)C1CC: ΔE = -15.8 ± 0.5 kcal/mol; barrier 75.0 ± 0.5 kcal/mol
- CC#C[C@]1(CC)C[C@@]1(C)CO: ΔE = -2.3 ± 0.5 kcal/mol; barrier 76.2 ± 0.4 kcal/mol
- C=C=C=C(CC)C(C)C.C=O: ΔE = 20.3 ± 0.4 kcal/mol; barrier 91.7 ± 0.4 kcal/mol